Calculated relative energies of isomers, kcal/mol (gas phase, no zero-point energy; best shapes found; ±0.5 kcal/mol)

isomer,energy
COC(=O)CC(O)O,0
CO/C(O)=C/C(O)O,25
CO[C@]1(O)C[C@H](O)O1,28